Reactions found by calculation (gas phase, no zero-point energy; reactants and products apart)

C[SiH2][C:1](OC(N)N)([CH3:2])[F:3] → C[SiH2][C:1](OC(N)N)=[CH2:2].[FH:3] (loss of hydrogen fluoride): broken C1–F3, C2–H4; formed F3–H4; barrier 187 ± 3 kJ/mol, reaction energy +64 ± 3 kJ/mol

CC(F)(OC(N)[NH2:2])[SiH2:1]C → C[C@@]1(F)O[C@@H](N)[NH:2][Si@@H:1]1C.[H:3][H:4] (loss of hydrogen): broken Si1–H3, N2–H4; formed Si1–N2, H3–H4; barrier 206 ± 3 kJ/mol, reaction energy -15 ± 3 kJ/mol

C[SiH2]C(C)(F)O[CH:1]([NH2:2])[NH2:3] → C[SiH2]C(C)(F)O[CH:1]=[NH:2].[NH3:3] (loss of ammonia): broken C1–N3, N2–H4; formed N3–H4; barrier 222 ± 3 kJ/mol, reaction energy +63 ± 3 kJ/mol

C[SiH2:1][C:2](C)(F)[O:3][CH:4](N)[NH2:5] → C[Si@@H:1]([C@@H:2](C)F)[NH2:5].N[CH:4]=[O:3] (fragmentation): broken Si1–H6, C2–O3, C4–N5; formed Si1–N5, C2–H6; barrier 246 ± 3 kJ/mol, reaction energy -101 ± 3 kJ/mol

C#CC(NC(=C)[OH:2])=[C:1]=C → C#C/C(=[NH+]/C(=C)[O-:2])[CH:1]=C ([1,5] hydrogen shift): broken O2–H3; formed C1–H3; barrier 87 ± 3 kJ/mol, reaction energy -15 ± 3 kJ/mol

C#C[C:1](=C=[CH2:2])[NH:3]C(O)=[CH2:4] → C#C[C:1]#C[CH2:2][CH2:4]C(O)=[NH:3] ([3,3] sigmatropic shift): broken C1–N3; formed C2–C4; barrier 122 ± 3 kJ/mol, reaction energy -94 ± 3 kJ/mol

C#CC(=C=C)[NH:1][C:2](=C)[OH:3] → C#CC(=C=C)[NH2:1].C=[C:2]=[O:3] (loss of ketene): broken N1–C2, O3–H4; formed N1–H4; barrier 174 ± 3 kJ/mol, reaction energy +61 ± 3 kJ/mol

C#CC(=[C:1]=C)[NH:2][C:3](=C)[OH:4] → C#CC([CH:1]=C)=[NH:2].C=[C:3]=[O:4] (loss of ketene): broken N2–C3, O4–H5; formed C1–H5; barrier 179 ± 3 kJ/mol, reaction energy -20 ± 3 kJ/mol

C[CH:1]1[CH:2]=C(O)[N:3](C)[O:4]1 → C[C:1]([CH2:2]/C(O)=[N:3]/C)=[O:4] (rearrangement): broken C1–H5, N3–O4; formed C2–H5; barrier 173 ± 9 kJ/mol, reaction energy -218 ± 2 kJ/mol

CC1C=C([OH:1])[N:2](C)O1 → CC1C=C([O-:1])[NH+:2](C)O1 ([1,3] hydrogen shift): broken O1–H3; formed N2–H3; barrier 185 ± 2 kJ/mol, reaction energy +34 ± 2 kJ/mol

CC1C=C(O)[N:1]([CH3:2])[O:3]1 → CC(/C=C(/O)[N:1]=[CH2:2])[OH:3] (rearrangement): broken N1–O3, C2–H4; formed O3–H4; barrier 189 ± 9 kJ/mol, reaction energy -117 ± 2 kJ/mol

C[CH:1]1[CH:2]=C(O)[N:3](C)[O:4]1 → C[C:1]([CH2:2]/C(O)=[N:3]\C)=[O:4] (rearrangement): broken C1–H5, N3–O4; formed C2–H5; barrier 195 ± 9 kJ/mol, reaction energy -209 ± 2 kJ/mol

O/[CH:1]=C\c1scc[cH:2]1.[SiH4:3] → O[CH2:1]/C=C1/SC=C[CH:2]1[SiH3:3] (addition): broken Si3–H4; formed C1–H4, C2–Si3; barrier 171 ± 3 kJ/mol, reaction energy -22 ± 3 kJ/mol

O/C=C\[c:1]1cc[cH:2]s1.[SiH4:3] → O/C=C\[C:1]1([SiH3:3])C=C[CH2:2]S1 (addition): broken Si3–H4; formed C1–Si3, C2–H4; barrier 190 ± 3 kJ/mol, reaction energy -11 ± 3 kJ/mol

O/[CH:1]=C\c1scc[cH:2]1.[SiH4:3] → O[CH:1](/C=C1/SC=C[CH2:2]1)[SiH3:3] (addition): broken Si3–H4; formed C1–Si3, C2–H4; barrier 192 ± 3 kJ/mol, reaction energy -5 ± 3 kJ/mol

OCS[C:2]#C[OH:1].SC[C:3]1=[C:4](Br)NO1 → OCS[C:2](=C=[O:1])[C@:4]1(Br)NO[C@H:3]1CS (addition): broken O1–H5; formed C2–C4, H5–C3; barrier 82 ± 4 kJ/mol, reaction energy -262 ± 4 kJ/mol

OC/[CH:1]=C\[OH:2].[CH:3]#[N:4] → OC[CH:1](C=[O:2])[CH:3]=[NH:4] (addition): broken O2–H5; formed C1–C3, H5–N4; barrier 113 ± 2 kJ/mol, reaction energy -66 ± 2 kJ/mol

O/[CH:1]=C\[CH2:2]O.[CH:3]#[N:4] → O[CH:1](/C=[CH:2]\O)[CH:3]=[NH:4] (addition): broken C2–H5; formed C1–C3, H5–N4; barrier 167 ± 2 kJ/mol, reaction energy -41 ± 2 kJ/mol

OC/[CH:1]=C\[OH:2].[CH:3]#[N:4] → OC[CH:1](C=[O:2])[N:4]=[CH2:3] (addition): broken O2–H5; formed C1–N4, H5–C3; barrier 184 ± 2 kJ/mol, reaction energy -28 ± 2 kJ/mol

O/[CH:1]=C\[CH2:2]O.[CH:3]#[N:4] → O[CH:1](/C=[CH:2]\O)[N:4]=[CH2:3] (addition): broken C2–H5; formed C1–N4, H5–C3; barrier 185 ± 2 kJ/mol, reaction energy -25 ± 2 kJ/mol

OC/C=C\[OH:1].[CH:2]#[N:3] → OC/C=C\[O:1][CH:2]=[NH:3] (addition): broken O1–H4; formed O1–C2, H4–N3; barrier 241 ± 2 kJ/mol, reaction energy -29 ± 2 kJ/mol